Addition, calculated reaction energy (electronic energies, gas phase; relative to separate molecules; closed-shell steps only; from a machine-learned potential, ±0.04 eV)

(reaction energy; eV)
N#CC1C=C1S.OC1=NN=CC1>>N#C[C@@H]1C[C@@]1(S)N1N=CCC1=O  -2.48
CC1=C(CO)N1.CC1C=NC=N1>>C[C@@H]1N=CN[C@@H]1[C@@]1(C)N/C1=C\O  -2.08
O=c1o[nH]cc1F.OC1=C[C]SC1>>OC1(OC2=C[C]SC2)ONC=C1F  +0.40
CC1=CC(O)C1.CC1C=NN=C1>>C=C1C[C@@H](O)[C@H]1[C@@H]1NN=C[C@H]1C  -1.05
C/C=C(/O)N=O.NC(F)OC=O>>C=C[C@@](O)(N=O)[C@@H](O)O[C@H](N)F  +0.28
CC1=CB1CN.O=c1oocc1Br>>C=C1B(CN)[C@@H]1O[C@H]1OOC=C1Br  +1.70